Calculated relative energies of isomers, kcal/mol (electronic energies, gas phase; best shapes found; machine-learned potential, ±0.6 kcal/mol)

NC(=O)OCC(O)=P < NC(=O)O/C=C(\O)P < NC(=O)O/C(P)=C\O < NC1(O)OC=C(P)O1 < N=C(O)O/C=C(\O)P
0.0, 1.2, 1.6, 15.4, 20.7